Computed reactions, easiest found (electronic energies, gas phase; products apart; ±0.6 kcal/mol)

N#CC1=CC(S)O1
- N#CC(=O)/C=C/S: Ea = 15.4 kcal/mol   ΔE -27.7 kcal/mol  (ring opening)
- N#C/C(O)=C/C=S: Ea = 40.0 kcal/mol   ΔE -29.1 kcal/mol
- N#C[C@H]1O[C@@H]2S[C@H]12: Ea = 67.8 kcal/mol   ΔE 0.8 kcal/mol
CS(=O)(=O)C=C=CCF
- CS(=O)(O)=CC#CCF: Ea = 53.4 kcal/mol   ΔE 37.0 kcal/mol  ([1,5] hydrogen shift)
- CS(=O)(O)=C=C=CCF: Ea = 57.9 kcal/mol   ΔE 42.6 kcal/mol  ([1,3] hydrogen shift)
- C=S(=O)(O)C=C=CCF: Ea = 63.9 kcal/mol   ΔE 46.8 kcal/mol  ([1,3] hydrogen shift)
- CS(=O)(O)=CC1=CC1F: Ea = 68.7 kcal/mol   ΔE 43.7 kcal/mol
- C=CC#CS(C)(=O)=O.F: Ea = 72.0 kcal/mol   ΔE 15.7 kcal/mol  (loss of hydrogen fluoride)
- CS1(=O)=CC=C(CF)O1: Ea = 82.0 kcal/mol   ΔE 21.0 kcal/mol
- C=S1(=O)C=CC(CF)O1: Ea = 103.9 kcal/mol   ΔE 23.5 kcal/mol